Calculated reaction energies (electronic energies, gas phase; relative to separate molecules; products apart, ions in contact; closed-shell steps only)

Cc1ccnnc1[NH2:2].[NH-]C1=[C:1]=CP=[NH+]1>>Cc1ccn[n-]c1=[NH:2].N=C1[NH+]=PC=[CH:1]1
broken N2–H3; formed C1–H3
reaction energy -21 ± 2 kcal/mol


CC/[CH:1]=C\[CH2:2][CH2:3][NH2:4]>>CC[CH2:1]C=[CH2:2].[CH2:3]=[NH:4]
broken C2–C3, N4–H5; formed C1–H5
reaction energy 23 ± 1 kcal/mol

CC/[CH:1]=[CH:2]\CC[NH2:3]>>CC[CH2:1][CH:2]1CC[NH:3]1
broken N3–H4; formed C1–H4, C2–N3
reaction energy 8 ± 1 kcal/mol

NC[CH2:3]/C=C\[CH2:2][CH3:1]>>NC/[CH:3]=C/C=[CH2:2].[CH4:1]
broken C1–C2, C3–H4; formed C1–H4
reaction energy 17 ± 1 kcal/mol

NCC/[CH:3]=[CH:2]\C[CH3:1]>>NCC[CH2:3][CH:2]1C[CH2:1]1
broken C1–H4; formed C1–C2, C3–H4
reaction energy 8 ± 1 kcal/mol


CC/C=N\[CH:1]([OH:2])[F:3]>>CC/C=N\[CH:1]=[O:2].[FH:3]
broken C1–F3, O2–H4; formed F3–H4
reaction energy 7 ± 1 kcal/mol

CC/C=[N:1]\[CH:2](F)[OH:3]>>CCC=[NH:1].F[CH:2]=[O:3]
broken N1–C2, O3–H4; formed N1–H4
reaction energy 7 ± 1 kcal/mol

C[CH2:1]/C=N\[CH:2](F)[OH:3]>>C/[CH:1]=C/N=[CH:2]/F.[OH2:3]
broken C1–H4, C2–O3; formed O3–H4
reaction energy 16 ± 1 kcal/mol

O[CH:3](F)/N=C\[CH2:2][CH3:1]>>O/[C:3](F)=N\C=[CH2:2].[CH4:1]
broken C1–C2, C3–H4; formed C1–H4
reaction energy 14 ± 1 kcal/mol


C1C[C:2]([NH2:1])([NH2:3])CS1>>C1C[C:2](=[NH:1])CS1.[NH3:3]
broken N1–H4, C2–N3; formed N3–H4
reaction energy 14 ± 1 kcal/mol

NC1([NH2:1])CCS[CH2:2]1>>NC1([NH3+:1])CCS[CH-:2]1
broken C2–H3; formed N1–H3
reaction energy 62 ± 1 kcal/mol

N[C:2]1([NH2:1])CCS[CH2:3]1>>N[C:2](CCS[CH3:3])=[NH:1]
broken N1–H4, C2–C3; formed C3–H4
reaction energy 5 ± 1 kcal/mol

N[C:2]1([NH2:1])CCS[CH2:3]1>>N[C:2]1=[CH:3]SCC1.[NH3:1]
broken N1–C2, C3–H4; formed N1–H4
reaction energy 15 ± 1 kcal/mol

N[C:1]1([NH2:2])CSC[CH2:3]1>>N[C:1]1=[CH:3]CSC1.[NH3:2]
broken C1–N2, C3–H4; formed N2–H4
reaction energy 15 ± 1 kcal/mol

N[C:1]1([NH2:2])CSC[CH2:3]1>>N[C:1](CSC[CH3:3])=[NH:2]
broken C1–C3, N2–H4; formed C3–H4
reaction energy 3 ± 1 kcal/mol


C1C[N:1]2[O:2]CC1[S:3]2>>C1C[N:1]=[S:3]2C1C[O:2]2
broken N1–O2; formed O2–S3
reaction energy -8 ± 1 kcal/mol

C1O[N:2]2[CH2:1]CC1[S:3]2>>C1O[N:2]=[CH:1]CC1[SH:3]
broken C1–H4, N2–S3; formed S3–H4
reaction energy -8 ± 1 kcal/mol

C1C2C[O:3][N:2](S2)[CH2:1]1>>C1[C@@H]2C[O:3][C@H:1]1[NH:2]S2
broken C1–H4, N2–O3; formed C1–O3, N2–H4
reaction energy -32 ± 1 kcal/mol

C1N2OC[CH:2]([CH2:1]1)[S:3]2>>C1N([SH:3])OC[CH:2]=[CH:1]1
broken C1–H4, C2–S3; formed S3–H4
reaction energy 12 ± 1 kcal/mol


C[C@@H]1C[S:1][C@@H:2]([NH2:3])C1>>CC(C[SH:1])C[CH:2]=[NH:3]
broken S1–C2, N3–H4; formed S1–H4
reaction energy 15 ± 1 kcal/mol

C[C@@H]1C[S:1][C@@H:2](N)[CH2:3]1>>CC(C[SH:1])/[CH:3]=[CH:2]\N
broken S1–C2, C3–H4; formed S1–H4
reaction energy 17 ± 1 kcal/mol

C[C@H]1C[C@H]([NH2:3])[S:2][CH2:1]1>>C[C@H]1C[C@@H]([S-:2])[NH2+:3][CH2:1]1
broken C1–S2; formed C1–N3
reaction energy 27 ± 1 kcal/mol

C[C@@H]1CS[C@@H:1]([NH2:2])[CH2:3]1>>CC1CS[CH:1]=[CH:3]1.[NH3:2]
broken C1–N2, C3–H4; formed N2–H4
reaction energy 16 ± 1 kcal/mol

C[C@@H]1CS[C@@H:1]([NH2:2])[CH2:3]1>>C[C@@H]1CS[CH2:1][C@H:3]1[NH2:2]
broken C1–N2, C3–H4; formed C1–H4, N2–C3
reaction energy 2 ± 1 kcal/mol